Calculated reactions (electronic energies, gas phase; products apart, ions in contact; closed-shell steps only; ±0.5 kcal/mol)

C1C(=[CH2:1])[P:2]1[CH2:3][SH:4]>>C1C([CH3:1])=[P:2]1.[CH2:3]=[S:4]
broken P2–C3, S4–H5; formed C1–H5
barrier 33.4 kcal/mol; reaction energy 27.8 kcal/mol

C=C1[CH2:1][P:2]1[CH2:3][SH:4]>>C=C1[CH2:1][CH2:3][P:2]1[SH:4]
broken C1–P2, C3–S4; formed C1–C3, P2–S4
barrier 57.4 kcal/mol; reaction energy -23.9 kcal/mol

---

CC1C(=C=O)OC([NH:2]O)=[N:1]1>>CC1C(=C=O)O/C(=[N:2]\O)[NH:1]1
broken N2–H3; formed N1–H3
barrier 56.4 kcal/mol; reaction energy -0.3 kcal/mol

---

CCOCO/[CH:1]=[C:2](\C)CC>>CCOCO[C:1][CH:2](C)CC
broken C1–H3; formed C2–H3
barrier 62.4 kcal/mol; reaction energy 42.2 kcal/mol

CCO[CH2:1][O:2]/C=[C:3](\C)CC>>CCO[CH2:1][C:3](C)(C=[O:2])CC
broken C1–O2; formed C1–C3
barrier 63.6 kcal/mol; reaction energy -13.6 kcal/mol

CC/C(=C/O[CH2:2][O:1]CC)[CH3:3]>>CCC([CH-][O+]=[CH2:2])=[CH2:3].CC[OH:1]
broken O1–C2, C3–H4; formed O1–H4
barrier 79.2 kcal/mol; reaction energy 62.3 kcal/mol

---

C/[C:1]([Br:2])=[C:3](/C[NH:6]N)[CH2:4][OH:5]>>C[C:1]#[C:3]C[NH2+:6]N.[Br-:2].[CH2:4]=[O:5]
broken C1–Br2, C3–C4, O5–H7; formed N6–H7
barrier 56.4 kcal/mol; reaction energy 29.2 kcal/mol

C/C(Br)=C(\CO)[CH2:1][NH:2][NH2:3]>>C/C(Br)=C(\CO)[CH:1]=[NH:2].[NH3:3]
broken C1–H4, N2–N3; formed N3–H4
barrier 66.2 kcal/mol; reaction energy -10.8 kcal/mol

C/C(Br)=[C:1](/CNN)[CH2:2][OH:3]>>C/C(Br)=[CH:1]/CNN.[CH2:2]=[O:3]
broken C1–C2, O3–H4; formed C1–H4
barrier 86.8 kcal/mol; reaction energy 20.4 kcal/mol